Computed activation energies (electronic energies, gas phase; ±0.4 kcal/mol)

{
 "reactant": "C=C(C)C1=C([O-])OC(=O)C1O",
 "reactions_kcal_mol": [
  {
   "product": "C=C(C)/C(=C/C(=O)O)C(=O)[O-]",
   "barrier": 25.9
  }
 ]
}
{
 "reactant": "C=C(O)C(C)(C)CC(C)=O",
 "reactions_kcal_mol": [
  {
   "product": "C=C1OC(C)(O)CC1(C)C",
   "barrier": 40.2
  },
  {
   "product": "C=C1CC(C)(C)C(C)(O)O1",
   "barrier": 53.4
  },
  {
   "product": "CC(=O)CC(C)(C)C(C)=O",
   "barrier": 57.6,
   "type": "[1,3] hydrogen shift"
  },
  {
   "product": "CC1=CC(C)(C)C(C)(O)O1",
   "barrier": 62.3
  },
  {
   "product": "C=C=O.CC(=O)CC(C)C",
   "barrier": 92.5,
   "type": "loss of ketene"
  }
 ]
}